Reactions found by calculation (gas phase, no zero-point energy; products apart)

CC[CH:1]([NH:2]C(C)C)[O:3]C>>CC/[CH:1]=[N:2]/C(C)C.C[OH:3]
broken C1–O3, N2–H4; formed O3–H4
ΔE 12.9 ± 0.6 kcal/mol, activation energy 54.1 ± 0.7 kcal/mol

CC(C)N[CH:2]([CH2:1]C)[O:3]C>>CC(C)N/[CH:2]=[CH:1]/C.C[OH:3]
broken C1–H4, C2–O3; formed O3–H4
ΔE 17.9 ± 0.6 kcal/mol, activation energy 57.2 ± 0.6 kcal/mol

CCC(OC)[NH:1][CH:2](C)[CH3:3]>>CCC(OC)/[N:1]=[CH:2]/C.[CH4:3]
broken N1–H4, C2–C3; formed C3–H4
ΔE 13.9 ± 0.6 kcal/mol, activation energy 88.5 ± 2.1 kcal/mol

CO[CH:2]([CH2:1]C)[NH:3]C(C)C>>CO/[CH:2]=[N:3]\C(C)C.C[CH3:1]
broken C1–C2, N3–H4; formed C1–H4
ΔE 13.3 ± 0.6 kcal/mol, activation energy 105.7 ± 0.6 kcal/mol